Isomers, calculated energies in eV (gas phase, no zero-point energy; best shapes found; from a machine-learned potential, ±0.03 eV)

isomer,energy
C=C(C)C=C=CCl,0.00
C/C=C/CC#CCl,0.45
C[C@H]1C[C@@H]1C#CCl,0.67

isomer,energy
CC1=CC(C)(C)CC1=S,0.00
C/C=C/C(C)(C)C=C=S,1.40
C[C@H]1C(=S)[C@H]2[C@@H]1C2(C)C,1.50
C=C[C@H]1[C@H](C=S)C1(C)C,1.52
C=C[C@H]1[C@@H](C=S)C1(C)C,1.57
CC1CC(C)(C)C#CS1,2.41

isomer,energy
CC(=O)NCC(=O)C(=O)O,0.00
C/C(O)=N\CC(=O)C(=O)O,0.67
CC1=NCC(=O)C(O)(O)O1,0.74
C=C1NCC(O)(C(=O)O)O1,0.85
CC(=O)NCC1(O)OC1=O,1.02
CC(=O)N1CC(=O)C1(O)O,1.13
C=C(O)NCC(=O)C(=O)O,1.17

isomer,energy
CN(C=O)C(=S)/C=C\O,0.00
CN1C(=S)C=COC1O,0.14
CNC(=S)/C=C\OC=O,0.16
C/N=C(S)/C=C\OC=O,0.75
CN1C(S)=C=COC1O,2.56

isomer,energy
CC(=O)CC(=O)C(=O)O,0.00
CC1(O)CC(=O)C(=O)O1,0.06
C/C(O)=C\C(=O)C(=O)O,0.28
CC(=O)/C=C(/O)C(=O)O,0.35
CC(=O)CC1(O)OC1=O,1.29

isomer,energy
C#C[BH-](C)/[NH+]=C(\C)C=C,0.00
C#CB(C)C(C)(N)C=C,0.31
C#C[B-](C)(C)C(=[NH2+])C=C,0.41
C#CB(C)[C@]1(C)N[C@H]1C,0.42
C#CB(C)C(C)([NH3+])[C-]=C,2.82

isomer,energy
C=C1C(C=O)=C(C)C1C,0.00
C=C=C(C=O)/C(C)=C/C,0.28
C#C/C(C=O)=C(/C)CC,0.36

isomer,energy
C=C/C=C(S)/C(Cl)=N\N,0.00
C=CCC(=S)/C(Cl)=N\N,0.04
N/N=C(/Cl)C(=S)C1CC1,0.16
N=N/C(Cl)=C(\S)C1CC1,0.51

isomer,energy
NOCC(N)=S,0.00
N=C(S)CON,0.48
NO/C=C(/N)S,0.82

isomer,energy
CC[Si@@]1(S)CCO[C@H]1C,0.00
C=C[Si]([S-])(CC)[OH+]CC,0.35
C=C[Si@](S)(CC)[C@H](C)O,0.38
CC[Si@@]1([C@H](C)O)S[C@H]1C,0.61
CC[Si@@]1(S)[C@@H](C)O[C@H]1C,0.73